Loss of formaldehyde: 10 computed examples (gas phase, no zero-point energy; products apart; closed-shell steps only)

(barrier, reaction energy; eV)
- C[Si](C)(C)CC(C=O)CF → C=O.C[Si](C)(C)/C=C/CF: 3.36 ± 0.03, 1.36 ± 0.03
- O=C(CCO)OO → C=O.CC(=O)OO: 4.15 ± 0.02, 0.83 ± 0.01
- COC(=O)C(C=O)CC(C)C → C=O.COC(=O)/C=C/C(C)C: 3.20 ± 0.02, 1.18 ± 0.02
- O=CC(CO)CC(F)F → C=O.O=CCCC(F)F: 4.18 ± 0.03, 0.84 ± 0.03
- O=CC(CO)CCO → C=O.CC(C=O)CO: 3.99 ± 0.02, 0.73 ± 0.01
- O=CC(CF)CCCO → C=O.CCC(C=O)CF: 4.06 ± 0.03, 0.76 ± 0.03
- O=CC(S)CC1CC1 → C=O.S=CCC1CC1: 3.21 ± 0.09, 1.33 ± 0.02
- CC[C@@H](C=O)C[C@H]1CO1 → C=O.CC/C=C/C1CO1: 3.45 ± 0.02, 1.31 ± 0.02
- CCCC(C=O)OC(F)(F)F → C=O.CC/C=C/OC(F)(F)F: 3.55 ± 0.03, 1.33 ± 0.03
- CC(C)(C)CC(C=O)CCO → C=O.CC(C=O)CC(C)(C)C: 4.12 ± 0.02, 0.82 ± 0.02